Isomers, calculated energies in eV (gas phase, no zero-point energy; best shapes found; machine-learned potential, ±0.02 eV)

C=C(C)C(F)C(=O)O < C/C(=C/C(=O)F)CO ≈ CC1=CC(O)(F)OC1 < CC1(F)C=C(O)OC1 < C[C@@H]1CO[C@@]2(F)O[C@@H]12
0.00, 0.02, 0.02, 0.33, 1.08

OCN1CCCNC1 < CC1CN(CO)CN1 < NCN1CCCOC1 < C=CCN(CN)CO
0.00, 0.16, 0.25, 0.72